Calculated relative energies of isomers, kcal/mol (gas phase, no zero-point energy; best shapes found; machine-learned potential, ±0.6 kcal/mol)

CCO/C(C)=C/C=N  0.0
C=C(/C=C/N)OCC  3.1
CCO/C(C)=C\C=N  3.3

---

C=C/C=C/N=C(/C)CC  0.0
C=CC=C=NC(C)CC  10.0
CCC(C)/N=C1\C=CC1  12.4